Calculated barriers (electronic energies, gas phase; closed-shell steps only)

reaction, barrier (kJ/mol)
CC/C=[O+]\[O-]>>C/C=C/OO  79 ± 1
CC/C=[O+]\[O-]>>C/C=C\OO  92 ± 1
CC/C=[O+]\[O-]>>CCC1OO1  101 ± 1
CC/C=[O+]\[O-]>>OOC1CC1  174 ± 1
CC/C=[O+]\[O-]>>C=COOC  216 ± 1
CC/C=[O+]\[O-]>>C=O.CC=O  319 ± 1
C=[O+][O-]>>C1OO1  85 ± 1
CC(F)(F)C1CNO1>>C=N.CC(F)(F)C=O  164 ± 9
CC(F)(F)C1CNO1>>C=C(F)C1CNO1.F  289 ± 2
CC(F)(F)C1CNO1>>C[C@]1(F)ONC[C@H]1F  302 ± 2
CC(F)(F)C1CNO1>>C/C(F)=C1/CNO1.F  309 ± 2
CC(F)(F)C1CNO1>>CC(F)(F)C(O)C=N  385 ± 2
C=C=C(F)C1(Cl)CNC1>>C=C/C(F)=C(/Cl)CN=C  202 ± 9
C=C=C(F)C1(Cl)CNC1>>C#CC(F)=C1CNC1.Cl  216 ± 3
C=C=C(F)C1(Cl)CNC1>>C=C(Cl)C(F)=C1CNC1  220 ± 3
C=C=C(F)C1(Cl)CNC1>>C=C=C(F)C1=CNC1.Cl  250 ± 3
C=C=C(F)C1(Cl)CNC1>>CC1=C(F)C2(Cl)CN1C2  293 ± 3
C=C=C(F)C1(Cl)CNC1>>C=C=C(F)C(C)(Cl)C=N  303 ± 9
BC1=CNCN1>>[BH2-]=C(C=N)[NH+]=C  104 ± 2
BC1=CNCN1>>[BH2-]=C1C=NC[NH2+]1  228 ± 2
BC1=CNCN1>>[BH2-]=C1CNC=[NH+]1  264 ± 2
COCCC/C=N/CN>>C=CNCN.C=COC  255 ± 3
COCCC/C=N/CN>>COCC/C=C/NCN  279 ± 3